Loss of formaldehyde, calculated reaction energy and barrier (gas phase, electronic energies; products apart; closed-shell steps only; from a machine-learned potential)

reaction energy, barrier in kcal/mol
CC[C@@]1(OC)N=C[C@H]1N(C)C → C=O.CCC1=NCC1N(C)C: 10.9 ± 0.8, 50.2 ± 0.8
COCC=C=CCC(C)=O → C=C/C=C/CC(C)=O.C=O: -5.6 ± 0.4, 46.9 ± 0.4
O=C1[C@@H](CO)[C@H]1N=S → C=O.OC1=CC1N=S: 37.5 ± 2.1, 48.7 ± 2.1
NCC=C=CCO → C#CCCN.C=O: 19.9 ± 0.5, 45.9 ± 0.5
C=C(Br)C(C)CO → C=C(Br)CC.C=O: 19.8 ± 0.5, 93.9 ± 0.5
C=C(N)C#COCOC → C=C(N)C(C)=C=O.C=O: -28.1 ± 0.6, 66.5 ± 0.7
COCC=C=CCl → C=C/C=C\Cl.C=O: -8.1 ± 0.5, 43.4 ± 0.5
CC(CF)NCOCO → C=O.CC(CF)NCO: 18.2 ± 0.6, 50.5 ± 0.6
CC(/C=C/S)CO → C/C=C/CS.C=O: 19.9 ± 0.5, 47.0 ± 0.5
C=CC#CC(=C=C(C)C)OC → C=CC=C=C=C=C(C)C.C=O: 12.7 ± 0.5, 53.3 ± 0.4